[R]c1cccc([O-])c1: computed barriers against R (electronic energies, gas phase; closed-shell steps only; lowest routes found)

R = chloromethyl: [O-]c1cccc(CCl)c1 → [O-]/C=C1\C=CC=C1CCl

barrier, kJ/mol
CS(=O)(=O)c1cccc([O-])c1 → CS(=O)(=O)C1=CC=C/C1=C\[O-]: 576 ± 3
C#Cc1cccc([O-])c1 → C#CC1=CC=C/C1=C\[O-]: 598 ± 2
[O-]c1cccc(C(F)(F)F)c1 → [O-]/C=C1\C=CC=C1C(F)(F)F: 603 ± 3
[O-]c1cccc(F)c1 → [O-]/C=C1\C=CC=C1F: 611 ± 2
CP(C)c1cccc([O-])c1 → CP(C)C1=CC=C/C1=C\[O-]: 614 ± 3
[O-]c1cccc(CCl)c1 → [O-]/C=C1\C=CC=C1CCl: 628 ± 3
CC(C)c1cccc([O-])c1 → CC(C)C1=CC=C/C1=C\[O-]: 634 ± 2